Easiest calculated reactions found for CC(Cl)B(O)O, by partner (gas phase, electronic energies; relative to separate molecules; products apart, ions in contact; ±0.6 kcal/mol)

phosphaethene: CC(Cl)B(O)CPO, barrier 23.6 kcal/mol, ΔE -4.9 kcal/mol
methyl azide: CN=[N+]=NC(C)B(O)O.[Cl-], barrier 51.6 kcal/mol, ΔE +29.7 kcal/mol
N,N-dimethylvinylamine: C[C@@H](Cl)B(O)O[C@@H](C)N(C)C, barrier 22.9 kcal/mol, ΔE -12.9 kcal/mol
methanol: COB(O)C(C)O.Cl, barrier 38.1 kcal/mol, ΔE +8.9 kcal/mol
pyrrole: C[C@H](Cl)B(O)O[C@H]1CC=CN1, barrier 44.9 kcal/mol, ΔE +8.9 kcal/mol
silane: CC(Cl)BO.O[SiH3], barrier 28.1 kcal/mol, ΔE +11.8 kcal/mol